Loss of ethylene: 7 computed examples (electronic energies, gas phase; closed-shell steps only; ±0.5 kcal/mol)

(barrier; kcal/mol)
CCCC(=O)O/N=C/N | C=C.C=C(O)O/N=C/N | 72
CS(=O)(=O)CCF | C=C.CS(=O)(=O)F | 82
CCSC#COC | C=C.COC=C=S | 43
C=C(C)C(CC)CC(C)C | C=C.CC(C)=CCC(C)C | 60
C/C=C1/[C@@H](O)[C@]1(C)CC | C=C.CCC1=C(C)C1O | 66
C#C/C(=N/C(C)(N)CC)OC | C#CC(/N=C(/C)N)OC.C=C | 60
CCC1C=C(C)CCO1 | C=C.CC1C=COCC1 | 64